Calculated reactions, lowest barriers found (gas phase, electronic energies; products apart; closed-shell steps only)

Reactions of C#CCC(C#N)CCC(C)=O

| product | barrier (kcal/mol) | reaction energy (kcal/mol) |
|---|---|---|
| C=C=CN=C=CCCC(C)=O | 58.8 ± 0.8 | +33.0 ± 0.8 |
| C=C=C.CC(=O)C/C=C/C#N | 58.9 ± 0.8 | +25.0 ± 0.8 |
| C#CCC1CC=C(C)OC1=N | 78.3 ± 0.8 | +5.7 ± 0.8 |
| C=C=CC(C#N)CCC(C)=O | 95.9 ± 2.1 | 0.0 ± 0.8 |
| C#C/C=N\C=C\CCC(C)=O | 97.7 ± 0.8 | +23.4 ± 0.8 |
| CC(=O)CCC1=C=NC=CC1 | 105.9 ± 2.2 | +29.8 ± 0.8 |